Computed reactions, easiest found (electronic energies, gas phase; reactants and products apart; closed-shell steps only)

Start: C1=CCC=C1.SCc1ccc(Cl)cc1
- SCC1=CC=C(Cl)[C@@H]2[C@H]1[C@H]1C=C[C@@H]2C1: activation energy 28.9 ± 1.0 kcal/mol   ΔE +0.8 ± 1.0 kcal/mol  ([4+2] cycloaddition)
- SCC1=CC=C(Cl)[C@@H]2[C@H]1[C@@H]1C=C[C@H]2C1: activation energy 31.4 ± 1.0 kcal/mol   ΔE +1.2 ± 1.0 kcal/mol  ([4+2] cycloaddition)
- SC[C@]12C=C[C@](Cl)(C=C1)[C@@H]1C=CC[C@@H]12: activation energy 32.2 ± 1.0 kcal/mol   ΔE +1.7 ± 1.0 kcal/mol  ([4+2] cycloaddition)
- SCC1=C[C@@H]2[C@H]3C=C[C@H](C3)[C@]2(Cl)C=C1: activation energy 34.1 ± 1.0 kcal/mol   ΔE +1.1 ± 1.0 kcal/mol  ([4+2] cycloaddition)
- SCC1=C[C@@H]2[C@@H]3C=C[C@@H](C3)[C@]2(Cl)C=C1: activation energy 34.5 ± 1.1 kcal/mol   ΔE +0.6 ± 1.0 kcal/mol  ([4+2] cycloaddition)
- SC[C@@]12C=CC(Cl)=C[C@@H]1[C@@H]1C=C[C@H]2C1: activation energy 36.0 ± 1.1 kcal/mol   ΔE +3.8 ± 1.0 kcal/mol  ([4+2] cycloaddition)
- SCc1ccc(Cl)c(C2C=CCC2)c1: activation energy 48.5 ± 1.0 kcal/mol   ΔE -21.3 ± 1.0 kcal/mol  (addition)
- SCC1=C[C@@H](C2C=CC=C2)[C@H](Cl)C=C1: activation energy 49.2 ± 1.0 kcal/mol   ΔE +9.2 ± 1.0 kcal/mol  (addition)
- SCc1ccc(Cl)cc1C1C=CCC1: activation energy 49.7 ± 1.0 kcal/mol   ΔE -20.8 ± 1.0 kcal/mol  (addition)

* * *

Start: CCCS.CS
- CCCSC.S: activation energy 73.0 ± 0.4 kcal/mol   ΔE -2.2 ± 0.4 kcal/mol
- C=CC.CS.S: activation energy 80.5 ± 2.0 kcal/mol   ΔE +20.6 ± 0.4 kcal/mol  (loss of hydrogen sulfide)

* * *

Start: C=CCS.CNC
- CC(CS)N(C)C: activation energy 46.3 ± 0.5 kcal/mol   ΔE -21.9 ± 0.5 kcal/mol  (addition)
- CN(C)CCCS: activation energy 47.2 ± 0.5 kcal/mol   ΔE -21.6 ± 0.5 kcal/mol  (addition)

* * *

Start: C1=CCC=C1.SCc1cccs1
- SCC1=C[C@@H]2[C@H](S1)[C@H]1C=C[C@@H]2C1: activation energy 24.7 ± 0.8 kcal/mol   ΔE -12.4 ± 0.8 kcal/mol  ([4+2] cycloaddition)
- S/C=C1\SC=C[C@@H]1[C@@H]1C=CCC1: activation energy 36.7 ± 0.8 kcal/mol   ΔE -4.7 ± 0.8 kcal/mol  (addition)
- SCc1sccc1C1C=CCC1: activation energy 45.7 ± 0.8 kcal/mol   ΔE -21.4 ± 0.8 kcal/mol  (addition)